Loss of acetaldehyde, calculated barrier and reaction energy (gas phase, no zero-point energy; products apart; closed-shell steps only)

barrier, reaction energy in kcal/mol
C#C[C@]1(O[C@H](C)F)CN1>>CC=O.FC=C=C1CN1  65.2 ± 0.6  +27.5 ± 0.6
CO[C@H](C)O[C@H](C)O>>CC=O.COC(C)O  49.6 ± 0.3  +11.9 ± 0.3
CC(O)OCN(C)O>>CC=O.CN(O)CO  47.6 ± 0.6  +12.0 ± 0.6
C[C@H]1OC[Si@H](O)O1>>CC=O.O[SiH]1CO1  84.0 ± 0.5  +46.5 ± 0.5
C=CO/C(P)=C\C(N)(O)O>>CC=O.NC(O)(O)C=C=P  47.5 ± 0.7  +11.6 ± 0.7
CCOOC(=O)CC>>CC=O.CCC(=O)O  36.6 ± 0.3  -55.3 ± 0.3